Calculated relative energies of isomers, kJ/mol (gas phase, no zero-point energy; best shapes found; from a machine-learned potential)

COC(=O)/C(O)=C(\O)CC(C)(C)C  0
COC(=O)C(O)C(=O)CC(C)(C)C  4 ± 2
CO/C(O)=C(\O)C(=O)CC(C)(C)C  52 ± 2
CO[C@]1(O)O[C@H]1C(=O)CC(C)(C)C  128 ± 2
CO[C@]1(O)O/C(=C/C(C)(C)C)[C@@H]1O  147 ± 2

---

B/C(N)=N\O  0
O/N=C1\[BH2-][NH2+]1  8 ± 2
BC(=N)NO  20 ± 1
[BH3-]C(N)=[N+]=O  128 ± 2

---

C=C/C(O)=C/N  0
C/C=C(\[O-])C=[NH2+]  45 ± 2
C/C=C(/[O-])C=[NH2+]  67 ± 2
CC1O/C1=C\N  108 ± 2

---

C/C=C\C(=O)CBr  0
C=C(O)/C(Br)=C/C  29 ± 2
CC=C=C(O)CBr  98 ± 2
CC(O)C#CCBr  113 ± 2

---

CC(C)=N/N=C(\N)CCl  0
CC(C)=N/N=C(/N)CCl  13 ± 3
CC(=N)/N=N/C(C)(C)Cl  63 ± 3
C=C(N)/N=N/C(C)(C)Cl  70 ± 3
C/C(N)=N/N1CC1(C)Cl  87 ± 3

---

CC(=O)CC/C=C\O  0
CC/C=C(/O)C(C)=O  2 ± 1
C=C(C)C(O)C(C)=O  11 ± 1
CC(=O)C(O)C1CC1  44 ± 1
CC[C@H]1O[C@@H]1C(C)=O  65 ± 1
O=CCC(O)C1CC1  79 ± 1
C/C(O)=C(\O)C1CC1  96 ± 1
C=C(O)C(O)C1CC1  103 ± 1